Lowest calculated barriers found (electronic energies, gas phase; relative to separate molecules; products apart, ions in contact; closed-shell steps only; machine-learned potential)

Start: CN(C(=C=O)CCl)C(C)(O)Cl
* C/C(O)=[N+](C)/C(CCl)=C(/[O-])Cl, activation energy 7 ± 1 kcal/mol   energy change -11 ± 1 kcal/mol
* C=C(C(=O)Cl)N(C)C(C)(O)Cl, activation energy 34 ± 1 kcal/mol   energy change -12 ± 1 kcal/mol
* CC(=O)Cl.CNC(=C=O)CCl, activation energy 41 ± 1 kcal/mol   energy change 8 ± 1 kcal/mol
* CN1C(CCl)=C(O)OC1(C)Cl, activation energy 45 ± 1 kcal/mol   energy change -14 ± 1 kcal/mol
* C/N=C(\C=O)CCl.CC(=O)Cl, activation energy 57 ± 1 kcal/mol   energy change 1 ± 1 kcal/mol
Start: O=[NH+]CSC([O-])(F)S
* O=C(F)S.O=[NH+]C[S-], activation energy 1 ± 1 kcal/mol   energy change -21 ± 1 kcal/mol
* O=C(F)SC[NH+]([O-])S, activation energy 9 ± 1 kcal/mol   energy change -33 ± 1 kcal/mol
* O=[NH+]CSC(=O)F.[SH-], activation energy 12 ± 2 kcal/mol   energy change -9 ± 2 kcal/mol
Start: NC/C(C=C=C(N)Br)=C/F
* N=C(Br)/C=C/C(=C\F)CN, activation energy 49 ± 1 kcal/mol   energy change -24 ± 1 kcal/mol
Start: N=C1CC1=C=O.NC1=CNS1
* N=C1CC1C(=O)S12=NC1C=2N, activation energy 29 ± 1 kcal/mol   energy change -3 ± 1 kcal/mol
Start: C1=CC2(C1)OO2.C=C(NN)SC
* CSC1(NN)CO1.O=C1C=CC1, activation energy 8 ± 1 kcal/mol   energy change -60 ± 1 kcal/mol
* CS/C(CC1CC2(C1)OO2)=N\N, activation energy 21 ± 1 kcal/mol   energy change -44 ± 1 kcal/mol
Start: C/C(C=N)=C\N.F[C@H]1[C@@H]2CSN12
* C/C(=C/N)[C@@H](N)[C@]1(F)[C@@H]2CSN21, activation energy 33 ± 1 kcal/mol   energy change -15 ± 1 kcal/mol
* C/C(=C/N)[C@H](N)[C@@]12CSN1[C@H]2F, activation energy 35 ± 1 kcal/mol   energy change -16 ± 1 kcal/mol
* C/C(=C/N)[C@H](N)[C@]1(F)[C@@H]2CSN21, activation energy 36 ± 1 kcal/mol   energy change -16 ± 1 kcal/mol
* C/C(=C/N)[C@H](N)[C@@H]1SN2[C@@H]1[C@@H]2F, activation energy 39 ± 1 kcal/mol   energy change -15 ± 1 kcal/mol
Start: CCC1=C(C)C(=S)CCO1
* C=CC(=S)C(C)C(=O)CC, activation energy 82 ± 1 kcal/mol   energy change 11 ± 1 kcal/mol
* CC/C=C(\C)C(=S)CC=O, activation energy 82 ± 2 kcal/mol   energy change 13 ± 1 kcal/mol
* CCC1=[O+]CC=C([S-])C1C, activation energy 85 ± 1 kcal/mol   energy change 44 ± 1 kcal/mol
Start: CSCC(=O)O.NCC1C=NC1
* CSCC(O)(O)N1C=C(CN)C1, activation energy 45 ± 1 kcal/mol   energy change 4 ± 1 kcal/mol
Start: CC[C@]1(N)OCC[C@H]1C
* CCC(=N)C(C)CCO, activation energy 50 ± 1 kcal/mol   energy change 8 ± 1 kcal/mol
* C/C=C(\N)C(C)CCO, activation energy 56 ± 1 kcal/mol   energy change 11 ± 1 kcal/mol
* C/C=C1\OCCC1C.N, activation energy 75 ± 1 kcal/mol   energy change 16 ± 1 kcal/mol
Start: CCC(C)/C(=N/C)NC
* C=C.CC=C(NC)NC, activation energy 60 ± 1 kcal/mol   energy change 32 ± 1 kcal/mol
* C.C=NC(=N)C(C)CC, activation energy 76 ± 1 kcal/mol   energy change 10 ± 1 kcal/mol
* CCC(C)=C=NC.CN, activation energy 77 ± 1 kcal/mol   energy change 32 ± 1 kcal/mol
* CCCC.CN=C=NC, activation energy 96 ± 1 kcal/mol   energy change 19 ± 1 kcal/mol
* C=N.CCC(C)/C=N/C, activation energy 97 ± 1 kcal/mol   energy change 23 ± 1 kcal/mol
Start: CC(=N)OCF.CNCCN=N
* CN(CCN=N)C(C)(N)OCF, activation energy 42 ± 1 kcal/mol   energy change -8 ± 1 kcal/mol
Start: C=CO/N=C/Cl.CN1CB(N)C1
* CN1CB(NCCO/N=C/Cl)C1, activation energy 74 ± 1 kcal/mol   energy change -17 ± 1 kcal/mol